Isomers by computed energy, kcal/mol (gas phase, no zero-point energy; best shapes found; ±0.6 kcal/mol)

isomer,energy
CC(C)(C)C(=O)C(N)N,0.0
CC1(C)CC1(O)C(N)N,17.7
CC(C)(C)[C@]1(O)N[C@H]1N,19.4